Calculated reaction path (gas phase, electronic energies; ±0.5 kcal/mol)

COCCC(=[OH+])CC(=O)O → COCC/C(O)=C/C(O)=[OH+] ([1,3] hydrogen shift)

Reactant (Å):
C -0.102 1.055 0.195
C 1.107 0.287 -0.214
O -0.726 0.717 1.224
C -0.607 2.217 -0.581
C -1.282 1.621 -1.806
O -1.306 0.434 -2.007
O -1.811 2.556 -2.575
C 0.994 -1.186 0.153
O 0.637 -1.238 1.542
C 0.342 -2.569 2.003
H 1.279 0.405 -1.281
H 1.948 0.750 0.314
H -0.265 -0.181 1.592
H -1.320 2.796 0.001
H 0.214 2.862 -0.895
H -2.240 2.128 -3.331
H 0.218 -1.669 -0.445
H 1.943 -1.698 0.000
H -0.495 -2.981 1.442
H 1.227 -3.188 1.875
H 0.093 -2.487 3.055

Transition state (Å), 54.9 kcal/mol above it:
C 0.187 -0.973 0.547
C -1.229 -1.070 0.107
O 1.064 -1.852 0.135
C 0.635 0.036 1.384
C 2.062 0.063 1.787
O 2.173 -0.588 2.847
O 3.005 0.670 1.158
C -1.407 -0.261 -1.183
O -1.082 1.065 -0.874
C -1.217 1.925 -1.999
H -1.503 -2.112 -0.061
H -1.879 -0.654 0.873
H 0.651 -2.581 -0.346
H 0.861 -0.679 2.596
H 0.030 0.927 1.484
H 3.850 0.574 1.628
H -0.760 -0.649 -1.980
H -2.445 -0.357 -1.512
H -2.230 1.882 -2.399
H -0.506 1.649 -2.780
H -1.005 2.931 -1.653

Product (Å), at +3.1 kcal/mol:
C 0.061 -0.984 0.738
C -1.286 -0.970 0.094
O 0.547 -2.165 1.144
C 0.812 0.131 0.955
C 2.069 0.089 1.594
O 2.666 -0.968 2.034
O 2.696 1.206 1.764
C -1.349 -0.191 -1.215
O -1.168 1.169 -0.926
C -1.305 1.978 -2.088
H -1.612 -1.996 -0.087
H -1.991 -0.519 0.796
H -0.058 -2.890 0.956
H 2.123 -1.762 1.867
H 0.436 1.084 0.626
H 3.542 1.066 2.218
H -0.584 -0.547 -1.916
H -2.329 -0.366 -1.667
H -2.307 1.879 -2.507
H -0.568 1.697 -2.843
H -1.140 3.004 -1.779

Bond lengths, start to saddle to product (Å; atoms in order): C4–H14 1.09, 1.42, 2.48; O6–H14 3.10, 1.34, 0.98


CC1(C=O)NC1=S → C/C(=C/O)N=C=S

Reactant (Å):
C 1.274 0.779 0.140
C 0.017 -0.034 0.020
C -1.144 0.357 0.877
O -1.922 -0.454 1.317
N 0.157 -1.504 -0.189
C -0.362 -0.766 -1.207
S -1.004 -0.794 -2.668
H 2.019 0.417 -0.562
H 1.066 1.824 -0.085
H 1.681 0.714 1.149
H -1.244 1.432 1.096
H -0.492 -2.086 0.335

Transition state (Å), 20.3 kcal/mol above it:
C 1.293 0.830 0.012
C 0.049 -0.000 0.039
C -1.065 0.271 0.889
O -1.755 -0.724 1.236
N 0.067 -1.526 -0.061
C -0.298 -0.937 -1.163
S -0.734 -0.887 -2.700
H 1.848 0.653 -0.906
H 1.031 1.887 0.047
H 1.937 0.603 0.860
H -1.312 1.254 1.275
H -1.016 -1.540 0.692

Product (Å), at -28.7 kcal/mol:
C 1.233 0.853 0.009
C -0.050 0.127 0.237
C -0.890 0.355 1.254
O -2.053 -0.298 1.462
N -0.410 -0.864 -0.680
C -0.016 -1.401 -1.678
S 0.394 -2.173 -2.984
H 1.221 1.372 -0.949
H 1.392 1.585 0.797
H 2.075 0.160 0.003
H -0.681 1.103 2.002
H -2.168 -0.936 0.748

Changing bonds at start, saddle and product (Å; atoms numbered as listed): C2–C6 1.48, 1.56, 2.45; N5–H12 1.02, 1.32, 2.27; O4–H12 2.38, 1.23, 0.96


CC1(N)CSC(N)=C1N → CC1=C(N)C(=N)SC1.N (loss of ammonia)

Reactant (Å):
C 0.803 -1.197 -1.457
C 0.570 -0.592 -0.073
N 1.821 -0.204 0.591
C -0.190 -1.590 0.816
S -1.163 -0.637 2.014
C -1.189 0.730 0.890
N -1.996 1.871 1.108
C -0.312 0.628 -0.116
N -0.027 1.647 -1.036
H 1.363 -2.129 -1.367
H -0.138 -1.413 -1.964
H 1.392 -0.519 -2.075
H 2.529 -0.915 0.446
H 2.165 0.651 0.174
H -0.875 -2.183 0.211
H 0.496 -2.246 1.344
H -2.911 1.613 1.453
H -1.576 2.496 1.785
H -0.711 2.389 -0.964
H 0.011 1.311 -1.988

Transition state (Å), 62.1 kcal/mol above it:
C 1.122 -1.027 -1.339
C 0.240 -0.568 -0.200
N 1.022 0.393 0.710
C -0.316 -1.715 0.625
S -1.558 -0.952 1.709
C -1.492 0.542 0.700
N -1.208 1.729 1.288
C -0.938 0.317 -0.552
N -0.520 1.481 -1.283
H 1.991 -1.581 -0.977
H 0.546 -1.674 -2.000
H 1.463 -0.167 -1.915
H 1.549 -0.075 1.435
H 1.645 0.947 0.135
H -0.772 -2.436 -0.050
H 0.442 -2.217 1.226
H -1.566 1.788 2.235
H 0.132 1.207 1.193
H -0.955 2.307 -0.889
H -0.765 1.410 -2.260

Product (Å), at -7.1 kcal/mol:
C 0.675 -1.124 -1.740
C -0.191 -0.665 -0.616
N 2.180 0.085 1.484
C -0.476 -1.609 0.509
S -1.441 -0.692 1.739
C -1.498 0.766 0.750
N -2.091 1.868 0.990
C -0.720 0.563 -0.480
N -0.570 1.667 -1.307
H 1.604 -1.540 -1.347
H 0.187 -1.905 -2.328
H 0.931 -0.304 -2.408
H 2.978 0.329 2.056
H 2.103 0.796 0.768
H -1.052 -2.475 0.184
H 0.454 -1.950 0.966
H -2.592 1.855 1.874
H 1.360 0.190 2.070
H -1.239 2.388 -1.077
H -0.541 1.465 -2.292

Changing bonds at start, saddle and product (Å; atoms numbered as listed): C2–N3 1.47, 1.54, 3.25; N7–H18 1.01, 1.44, 3.99; N3–H18 4.50, 1.30, 1.01